Reactions found by calculation (electronic energies, gas phase; relative to separate molecules; ±0.03 eV)

reactant: CC1([SH:1])COC[N:2]1N
product: CC1([S-:1])COC[NH+:2]1N
bonds: broken S1–H3; formed N2–H3
barrier: 1.45 eV
reaction energy: 0.69 eV

reactant: N[N:3]1COC[C:2]1(S)[CH3:1]
product: N[NH:3]COC[C:2](S)=[CH2:1]
bonds: broken C1–H4, C2–N3; formed N3–H4
barrier: 3.02 eV
reaction energy: 0.76 eV

reactant: C[C:1]1([SH:2])N(N)CO[CH2:3]1
product: C[C@@H:1]1N(N)CO[C@@H:3]1[SH:2]
bonds: broken C1–S2, C3–H4; formed C1–H4, S2–C3
barrier: 3.34 eV
reaction energy: 0.05 eV

reactant: C[C:1]1([SH:2])COC[N:3]1N
product: C[C:1](COC[NH:3]N)=[S:2]
bonds: broken C1–N3, S2–H4; formed N3–H4
barrier: 3.65 eV
reaction energy: 0.55 eV


reactant: CO/[N:3]=C1/S[NH:4]1.NCC1[CH:1]=[C:2]1Br
product: CO[N:3](C1=[N:4]S1)[C@@:2]1(Br)[C@H](CN)[CH2:1]1
bonds: broken N4–H5; formed C1–H5, C2–N3
barrier: 0.92 eV
reaction energy: -2.06 eV

reactant: CO/[N:3]=C1/S[NH:4]1.NCC1[CH:1]=[C:2]1Br
product: CO[N:3](C1=[N:4]S1)[C@H:1]1[C@@H](CN)[C@@H:2]1Br
bonds: broken N4–H5; formed C1–N3, C2–H5
barrier: 1.12 eV
reaction energy: -1.99 eV

reactant: CO/N=C1/S[NH:3]1.NCC1[CH:1]=[C:2]1Br
product: CO/N=C1/S[N:3]1[C@@H:1]1[C@@H](CN)[C@H:2]1Br
bonds: broken N3–H4; formed C1–N3, C2–H4
barrier: 2.40 eV
reaction energy: -2.10 eV